Computed reactions, easiest found (gas phase, electronic energies; reactants and products apart; closed-shell steps only; from a machine-learned potential)

# C=C/C=C\OC.C[Si](C)(Cl)CF

| product | barrier (kcal/mol) | reaction energy (kcal/mol) |
|---|---|---|
| CO/C=C\C(CF)C[Si](C)(C)Cl | 69.3 ± 2.2 | -27.1 ± 0.8 |
| C=C/C=C\C(F)[Si](C)(C)Cl.CO | 90.3 ± 0.8 | -7.0 ± 0.9 |